Computed reactions, easiest found (gas phase, no zero-point energy; products apart; closed-shell steps only)

CC1C(N)=C1CS
* C=C1C(=N)C1C.S, energy change 18.3 ± 0.5 kcal/mol, Ea = 40.0 ± 0.6 kcal/mol
* C=C1[C@@H](C)[C@]1(N)S, energy change -8.4 ± 0.5 kcal/mol, Ea = 43.1 ± 0.5 kcal/mol
* C[C@@H]1C(=[NH2+])[C@@H]1C[S-], energy change 23.9 ± 0.5 kcal/mol, Ea = 44.9 ± 2.1 kcal/mol
* C=C1C(C)=C1N.S, energy change 17.5 ± 0.5 kcal/mol, Ea = 48.1 ± 0.5 kcal/mol
* CCC(=C=N)CS, energy change -23.4 ± 0.5 kcal/mol, Ea = 75.0 ± 0.5 kcal/mol

---

CS/C(=C\C(C)=C(/O)S)CN
* CSC(/C=C(/C)C(=O)S)CN, energy change -16.3 ± 0.8 kcal/mol, Ea = 21.0 ± 0.8 kcal/mol
* CS/C(=C\C(C)C(=O)S)CN, energy change -15.7 ± 0.8 kcal/mol, Ea = 35.3 ± 0.8 kcal/mol
* CS/C(=C\C(C)=C(/[OH2+])[S-])CN, energy change 27.7 ± 0.8 kcal/mol, Ea = 35.6 ± 0.8 kcal/mol
* CS/C(=C\C(C)=C=S)CN.O, energy change 15.1 ± 0.8 kcal/mol, Ea = 43.6 ± 0.8 kcal/mol
* C/C(C=C=CN)=C(/O)S.CS, energy change 29.4 ± 0.8 kcal/mol, Ea = 75.6 ± 0.8 kcal/mol

---

CCCC(C)(CC)OCF
* C=C(CC)CCC.OCF, energy change 19.7 ± 0.7 kcal/mol, Ea = 59.4 ± 0.7 kcal/mol
* C/C=C(/C)CCC.OCF, energy change 18.6 ± 0.7 kcal/mol, Ea = 61.0 ± 0.7 kcal/mol
* CC/C=C(/C)CC.OCF, energy change 18.9 ± 0.7 kcal/mol, Ea = 66.9 ± 0.7 kcal/mol
* CCCC(C)CC.O=CF, energy change -0.8 ± 0.7 kcal/mol, Ea = 87.1 ± 2.1 kcal/mol
* CCCC(C)(O)CCCF, energy change -4.1 ± 0.7 kcal/mol, Ea = 117.0 ± 2.1 kcal/mol

---

CO[C@@](C)(N)N(C)[C@@H](C)N
* CC(=N)N(C)C(C)N.CO, energy change 3.6 ± 0.7 kcal/mol, Ea = 33.5 ± 0.7 kcal/mol
* CC=N.CNC(C)(N)OC, energy change 9.8 ± 0.7 kcal/mol, Ea = 49.7 ± 0.7 kcal/mol
* CC(N)=O.CC(N)N(C)C, energy change -12.9 ± 0.7 kcal/mol, Ea = 64.8 ± 0.7 kcal/mol
* C.COC(=N)N(C)C(C)N, energy change -1.1 ± 0.7 kcal/mol, Ea = 69.7 ± 0.8 kcal/mol
* C/C(N)=N\C(C)N.COC, energy change 6.5 ± 0.7 kcal/mol, Ea = 88.9 ± 0.7 kcal/mol
* C.COC(C)(N)N(C)C=N, energy change 4.2 ± 0.7 kcal/mol, Ea = 89.0 ± 0.7 kcal/mol

---

COC[C@@H]1C[C@@H](C)O1
* C=CCC(O)COC, energy change -6.0 ± 0.3 kcal/mol, Ea = 62.8 ± 0.3 kcal/mol
* C=CCOC.CC=O, energy change 9.2 ± 0.3 kcal/mol, Ea = 64.0 ± 0.3 kcal/mol
* C=CC.COCC=O, energy change 10.8 ± 0.3 kcal/mol, Ea = 66.3 ± 0.3 kcal/mol
* CO[C@H]1CO[C@H](C)C1, energy change -17.3 ± 0.3 kcal/mol, Ea = 75.8 ± 0.4 kcal/mol

---

C[SiH2]N(C)N(C)C
* CN[SiH](C)N(C)C, energy change -47.8 ± 0.5 kcal/mol, Ea = 57.7 ± 0.5 kcal/mol
* [CH2-][SiH2][NH+](C)N(C)C, energy change 52.9 ± 0.5 kcal/mol, Ea = 63.7 ± 0.5 kcal/mol
* C=N[SiH2]C.CNC, energy change 2.2 ± 0.5 kcal/mol, Ea = 66.7 ± 0.5 kcal/mol
* C=NC.CN[SiH2]C, energy change -4.9 ± 0.5 kcal/mol, Ea = 70.8 ± 0.5 kcal/mol

---

CC(=N)N(C)C=N
* C=C([NH-])N(C)C=[NH2+], energy change 42.6 ± 0.5 kcal/mol, Ea = 46.8 ± 0.5 kcal/mol
* C/N=C\N.CC#N, energy change 10.8 ± 0.5 kcal/mol, Ea = 49.0 ± 0.5 kcal/mol
* CC#N.CNC=N, energy change 8.9 ± 0.5 kcal/mol, Ea = 70.5 ± 0.5 kcal/mol
* C=C(N)N(C)C=N, energy change 9.4 ± 0.5 kcal/mol, Ea = 70.9 ± 0.5 kcal/mol
* CN/C=N/C(C)=N, energy change -0.3 ± 0.5 kcal/mol, Ea = 75.7 ± 0.5 kcal/mol
* C.CN(C#N)C=N, energy change 16.6 ± 0.5 kcal/mol, Ea = 110.2 ± 0.5 kcal/mol

---

OCC12CC=C(N1)SS2
* OCC1=[NH+]C(S[S-])=CC1, energy change -20.0 ± 0.6 kcal/mol, Ea = 12.2 ± 0.6 kcal/mol

---

C#CC1(S)CCN1
* C#CC(=S)CCN, energy change -11.5 ± 0.5 kcal/mol, Ea = 28.3 ± 0.5 kcal/mol
* C#CC1=NCC1.S, energy change 13.9 ± 0.5 kcal/mol, Ea = 43.2 ± 0.5 kcal/mol
* C#CC(=S)NCC, energy change -24.6 ± 0.5 kcal/mol, Ea = 55.1 ± 2.1 kcal/mol
* SC12[C-]=C[NH+]1CC2, energy change 48.2 ± 0.5 kcal/mol, Ea = 56.3 ± 0.5 kcal/mol
* C=C1SC12CCN2, energy change -12.7 ± 0.5 kcal/mol, Ea = 59.8 ± 0.5 kcal/mol
* C#C.S=C1CCN1, energy change 4.4 ± 0.5 kcal/mol, Ea = 64.1 ± 0.5 kcal/mol

---

CC1=CCC(C)C=C1
* CC1=CC=C(C)CC1, energy change -2.8 ± 0.3 kcal/mol, Ea = 43.9 ± 0.3 kcal/mol
* CC1=CC=CCC1C, energy change -0.6 ± 0.3 kcal/mol, Ea = 63.9 ± 0.3 kcal/mol
* CC1=C[C@@H]2[C@@H](C)[C@@H]2C1, energy change 10.8 ± 0.3 kcal/mol, Ea = 77.5 ± 0.5 kcal/mol
* C[C@@H]1C=C[C@]2(C)C[C@H]12, energy change 12.8 ± 0.3 kcal/mol, Ea = 77.8 ± 0.4 kcal/mol
* C[C@@H]1C=C[C@@]2(C)C[C@@H]12, energy change 12.0 ± 0.3 kcal/mol, Ea = 79.4 ± 0.4 kcal/mol

---

CO[C@@]12C(=O)[C@@H]1[C@@H]2C
* C/C=C(\C=C=O)OC, energy change -24.9 ± 0.3 kcal/mol, Ea = 39.9 ± 0.3 kcal/mol
* C/C=C\C(=C=O)OC, energy change -10.6 ± 0.3 kcal/mol, Ea = 53.3 ± 0.3 kcal/mol

---

C=CS[C@@]1(C)N[C@H](C)OS1
* CC1=NC(C)OS1.CC=S, energy change 8.0 ± 0.7 kcal/mol, Ea = 33.4 ± 0.7 kcal/mol
* C=CS.CC1=NC(C)OS1, energy change 10.8 ± 0.7 kcal/mol, Ea = 38.2 ± 0.7 kcal/mol
* C=CSC(C)(/N=C/C)SO, energy change 9.2 ± 0.7 kcal/mol, Ea = 44.5 ± 0.7 kcal/mol
* C=C1NC(C)OS1.CC=S, energy change 23.1 ± 0.7 kcal/mol, Ea = 48.5 ± 0.8 kcal/mol
* C=CNC(C)(SO)SC=C, energy change 14.5 ± 0.7 kcal/mol, Ea = 52.0 ± 0.7 kcal/mol